Computed activation energies (gas phase, electronic energies; relative to separate molecules; closed-shell steps only; machine-learned potential)

Reactions of CC1(Cl)CBC/C1=C(/O)Cl
* CC1=C(C(=O)Cl)CBC1.Cl, barrier 0.64 ± 0.03 eV
* CC1=CBC/C1=C(/O)Cl.Cl, barrier 1.48 ± 0.03 eV
* CC1(Cl)CBCC1=C=O.Cl, barrier 2.00 ± 0.03 eV
* C[C@]1(Cl)CBC[C@H]1C(=O)Cl, barrier 2.51 ± 0.03 eV
Reactions of CON/C(Cl)=N\CO
* C=N/C(Cl)=N/OC.O, barrier 1.24 ± 0.02 eV
Reactions of C[C@]12C[C@H]1[C@](C)(F)C2
* C=C1CCC(C)(F)C1, barrier 2.64 ± 0.09 eV
* C=C1[C@H](C)C[C@@]1(C)F, barrier 2.90 ± 0.03 eV
* C=C(C)C/C=C(\C)F, barrier 2.91 ± 0.09 eV
* CC1=C[C@@](C)(F)[C@@H]1C, barrier 3.40 ± 0.02 eV
* C[C@@]12C[C@@H](F)C[C@@H]1C2, barrier 5.36 ± 0.03 eV
Reactions of C=C/C=C/SN.CC(C)=C(S)Cl
* CC(/C=C/SN)C(C)(C)C(=S)Cl, barrier 0.88 ± 0.04 eV
* C=CC(CSN)C(C)(C)C(=S)Cl, barrier 0.94 ± 0.04 eV
* CC1(C)CC=C[C@H](SN)[C@@]1(S)Cl, barrier 0.94 ± 0.04 eV
* CC1(C)[C@H](SN)C=CC[C@@]1(S)Cl, barrier 1.20 ± 0.04 eV
* C=C[C@H](CSN)[C@](S)(Cl)C(=C)C, barrier 1.79 ± 0.04 eV
* C=C/C=C/SNC(C)(C)C(S)Cl, barrier 2.09 ± 0.04 eV
* CC(C)=C(Cl)SCC/C=C/SN, barrier 2.34 ± 0.04 eV
Reactions of C=C(O)P(C)Cl.CCC(C)P
* CC[C@H](P)CC[C@H](O)P(C)Cl, barrier 3.90 ± 0.03 eV
* C=C(CC(P)CC)P(C)Cl.O, barrier 4.46 ± 0.03 eV
Reactions of CN1C[C@H]2C[C@@H]1C2=S
* C[N+]1=C[C@]2([S-])C[C@@H]2C1, barrier 1.10 ± 0.03 eV
* C[N+]1=CCC([S-])=CC1, barrier 1.48 ± 0.02 eV
* C=NCC1CC=C1S, barrier 1.79 ± 0.02 eV
* CN1C=CCC1C=S, barrier 2.81 ± 0.02 eV